Loss of ketene, calculated (gas phase, no zero-point energy; products apart; closed-shell steps only; ±0.02 eV)

reaction energy, barrier in eV
- C=CSCC(=C)O → C=C=O.C=CSC: 0.70, 4.12
- C=C(Cl)O[SiH2]C → C=C=O.C[SiH2]Cl: 0.25, 1.71
- C=C(O)C(CP)C(O)O → C=C=O.OC(O)CCP: 0.71, 4.11
- C=COC=C=S → C#CS.C=C=O: 0.52, 2.45
- CC(=O)CC(=N)C(C)=O → C=C=O.CC(=N)C(C)=O: 1.17, 3.85
- CC(=O)C/C(O)=C/P → C=C(O)CP.C=C=O: 1.34, 2.77